Calculated reactions (gas phase, no zero-point energy; relative to separate molecules; closed-shell steps only; from a machine-learned potential, ±0.6 kcal/mol)

Start: C=N[C@@]1(O)OCN[C@H]1C
- C=NC(=O)C(C)NCO: Ea = 39.6 kcal/mol

---

Start: O=NC1=CNCC1=O
- O=C1CNC2ON=C12: Ea = 31.4 kcal/mol
- N=C/C(N=O)=C1\CO1: Ea = 59.8 kcal/mol
- O=NC1C=[NH+]C=C1[O-]: Ea = 63.2 kcal/mol
- O=Nc1c[nH]cc1O: Ea = 67.6 kcal/mol
- O=NC1=C(O)CN=C1: Ea = 108.2 kcal/mol

---

Start: CC1CN1C(C)(C)Cl
- C=C(C)N1CC1C.Cl: Ea = 29.5 kcal/mol
- CC(C)=NC(C)CCl: Ea = 40.1 kcal/mol
- C=CCNC(C)(C)Cl: Ea = 72.9 kcal/mol

---

Start: CC1=C2CN2O1.N#CCN=C=O
- C[C@@]12O[C]N(CC#N)[C@@]13CN3O2: Ea = 27.4 kcal/mol

---

Start: CCC(=C=N)ON
- CCC#CN.N=O: Ea = 50.3 kcal/mol
- CCC1(ON)C=N1: Ea = 62.3 kcal/mol

---

Start: C[C@@H]1OC(=O)[C@@H]([SiH2]O)[SiH2]1
- CC(O[SiH2]O)[SiH2]C=C=O: Ea = 39.7 kcal/mol
- C=C[SiH2]C([SiH2]O)C(=O)O: Ea = 54.7 kcal/mol
- CC1OC(O)=C([SiH2]O)[SiH2]1: Ea = 63.3 kcal/mol
- CC(O)[SiH2]C(=C=O)[SiH2]O: Ea = 68.8 kcal/mol